Easiest reactions found, calculated (gas phase, electronic energies; products apart; closed-shell steps only; ±0.5 kcal/mol)

reaction, barrier, reaction energy (kcal/mol)
C=N/C(=N\N)SC -> C/N=C(\N=N)SC | 36 | 11
C=N/C(=N\N)SC -> CSC1=NCN1N | 60 | 13
C=N/C(=N\N)SC -> C=NC(=S)N(C)N | 64 | -4
CCC[C@H](CC)[C@@H](F)CC -> C/C=C/C(CC)CCC.F | 59 | 15
CCC[C@H](CC)[C@@H](F)CC -> CC/C=C(/CC)CCC.F | 62 | 13